Easiest reactions found, calculated (electronic energies, gas phase; products apart; closed-shell steps only; ±2 kJ/mol)

C=COC(=O)CC#N
- CC=O.N#CC=C=O: ΔE +100 kJ/mol, Ea = 239 kJ/mol
- C#C.N#CCC(=O)O: ΔE +122 kJ/mol, Ea = 253 kJ/mol
- O=C1C=C=NCCO1: ΔE +123 kJ/mol, Ea = 274 kJ/mol
- C=CO/C(O)=C\C#N: ΔE +83 kJ/mol, Ea = 285 kJ/mol
- C=CO.N#CC=C=O: ΔE +139 kJ/mol, Ea = 295 kJ/mol
- C=COC(=O)C=C=N: ΔE +78 kJ/mol, Ea = 362 kJ/mol